Lowest calculated barriers found (gas phase, electronic energies; products apart; ±0.7 kcal/mol)

{
  "reactant": "CCO/C(F)=C(\\C)C(N)O",
  "reactions_kcal_mol": [
    {
      "product": "CCO/C(F)=C(\\C)C=O.N",
      "barrier": 42.7,
      "reaction_energy": 3.7,
      "type": "loss of ammonia"
    }
  ]
}